Computed reactions, easiest found (electronic energies, gas phase; reactants and products apart; from a machine-learned potential, ±0.6 kcal/mol)

# C=CCOC/C=C/Cl
* C=CC.O=C/C=C/Cl, Ea = 44.2 kcal/mol, ΔE -0.6 kcal/mol  (loss of propene)
* ClC1C=COCCC1, Ea = 46.3 kcal/mol, ΔE -24.2 kcal/mol
* C=CC=O.C=CCCl, Ea = 47.3 kcal/mol, ΔE +0.3 kcal/mol

* * *

# CCC1(C)C=C1SC(C)=O
* CC/C(C)=C\[C]SC(C)=O, Ea = 27.4 kcal/mol, ΔE +13.7 kcal/mol  (ring opening)
* CCC(C)=C=COC(C)=S, Ea = 47.4 kcal/mol, ΔE -3.5 kcal/mol
* C=C=O.CCC1(C)CC1=S, Ea = 56.5 kcal/mol, ΔE +16.7 kcal/mol  (loss of ketene)
* C=C(O)SC1=CC1(C)CC, Ea = 71.8 kcal/mol, ΔE +18.7 kcal/mol  ([1,3] hydrogen shift)
* CCC(C)=C=CSC(C)=O, Ea = 72.4 kcal/mol, ΔE -19.2 kcal/mol

* * *

# CC(=O)SN=O.CCOC(=O)O
* CCOC(=O)OC(C)(O)SN=O, Ea = 14.2 kcal/mol, ΔE -0.8 kcal/mol  (addition)
* CCOC(=O)ON(O)SC(C)=O, Ea = 37.4 kcal/mol, ΔE +23.3 kcal/mol  (addition)

* * *

# CC(C)=C/C(Cl)=C(/C)Cl
* C=C(C)/C=C(/Cl)C(C)Cl, Ea = 41.5 kcal/mol, ΔE +2.2 kcal/mol  ([1,5] hydrogen shift)
* CC1(C)C=C(Cl)C1(C)Cl, Ea = 45.9 kcal/mol, ΔE +6.2 kcal/mol  (ring closure (ring of 4))
* C=C(C)C=C=C(C)Cl.Cl, Ea = 55.1 kcal/mol, ΔE +29.0 kcal/mol  (loss of hydrogen chloride)
* CC(Cl)=C=CC(C)(C)Cl, Ea = 57.8 kcal/mol, ΔE +12.4 kcal/mol  ([1,3] shift of a group)
* C/C(Cl)=C(\Cl)[C@H]1C[C@H]1C, Ea = 70.9 kcal/mol, ΔE +9.7 kcal/mol
* C=C=C(Cl)C=C(C)C.Cl, Ea = 74.4 kcal/mol, ΔE +33.3 kcal/mol  (loss of hydrogen chloride)
* CC1=CC(Cl)=C(C)C1.Cl, Ea = 81.5 kcal/mol, ΔE -3.1 kcal/mol  (loss of hydrogen chloride)
* C=C(Cl)/C(Cl)=C/C(C)C, Ea = 91.1 kcal/mol, ΔE +2.8 kcal/mol  ([1,5] hydrogen shift)